Computed reactant, transition state and product (electronic energies, gas phase; ±0.03 eV)

CN(/C=C\F)CCC#N → C/N=C/CF.C=CC#N

Reactant (Å):
C -1.24 1.96 0.54
C -0.18 1.58 -0.17
N 0.72 0.54 0.02
C 1.52 0.19 -1.14
C 0.38 -0.52 0.94
F -1.68 1.31 1.65
C -0.81 -1.40 0.53
C -0.54 -2.20 -0.67
N -0.29 -2.82 -1.61
H -1.83 2.83 0.30
H 0.05 2.21 -1.01
H 2.30 -0.50 -0.83
H 0.94 -0.28 -1.94
H 2.00 1.09 -1.53
H 0.15 -0.09 1.91
H 1.27 -1.15 1.05
H -1.68 -0.78 0.35
H -1.05 -2.09 1.34

Transition state (Å), 2.05 eV above it:
C -1.39 1.35 0.38
C -0.13 1.35 -0.29
N 0.76 0.43 0.05
C 1.93 0.23 -0.79
C 0.37 -0.77 0.90
F -1.30 1.33 1.77
C -0.96 -1.29 0.50
C -1.04 -1.80 -0.81
N -1.03 -2.08 -1.94
H -2.10 2.10 0.08
H 0.00 1.87 -1.23
H 2.78 -0.04 -0.17
H 1.74 -0.56 -1.51
H 2.16 1.16 -1.32
H 0.39 -0.47 1.94
H 1.18 -1.47 0.71
H -1.68 0.18 0.18
H -1.64 -1.65 1.26

Product (Å), at 0.46 eV:
C -1.12 1.83 -0.23
C 0.10 1.35 -0.94
N 1.03 0.73 -0.36
C 2.14 0.29 -1.19
C -0.04 -1.50 1.96
F -1.10 1.50 1.11
C -0.98 -2.17 1.28
C -1.54 -1.64 0.07
N -2.02 -1.24 -0.90
H -1.20 2.92 -0.31
H 0.11 1.56 -2.02
H 3.06 0.72 -0.80
H 2.23 -0.79 -1.11
H 2.03 0.57 -2.24
H 0.36 -1.93 2.87
H 0.32 -0.54 1.62
H -2.01 1.38 -0.68
H -1.36 -3.13 1.60

Bond lengths, start to saddle to product (Å; atoms in order): N3–C5 1.45, 1.52, 3.39; C7–H17 1.09, 1.67, 4.18; C1–H17 2.79, 1.22, 1.09